Computed reactions and their energies (gas phase, no zero-point energy; reactants and products apart; closed-shell steps only; machine-learned potential, ±0.03 eV)

C/C([NH2:1])=[CH:2]\CC(C)C>>CC(=[NH:1])[CH2:2]CC(C)C
broken N1–H3; formed C2–H3
ΔE -0.15 eV

C/[C:1](N)=C\[CH2:2][CH:3](C)[CH3:4]>>C[CH:1](N)C=[CH2:2].C[CH:3]=[CH2:4]
broken C2–C3, C4–H5; formed C1–H5
ΔE +1.34 eV

CC(C)C/C=[C:2](\[CH3:1])[NH2:3]>>CC(C)CC=[C:2]=[NH:3].[CH4:1]
broken C1–C2, N3–H4; formed C1–H4
ΔE +1.15 eV

---

CC[C@:2](Cl)(C#[CH:1])[C@H:3](N)C=[O:4]>>CC[C:2](Cl)=C=[CH:1][O:4]/C=[CH:3]/N
broken C2–C3; formed C1–O4
ΔE +0.65 eV

CC[C@:2](Cl)(C#[CH:1])[C@@H:3](C=O)[NH2:4]>>CC[C:2](Cl)=C=[CH2:1].O=C[CH:3]=[NH:4]
broken C2–C3, N4–H5; formed C1–H5
ΔE +0.87 eV

C#C[C@:1](CC)([Cl:2])[C@H:3]([NH2:4])[CH:5]=O>>C#C/[C:1](CC)=[CH:3]\[NH2:4].[ClH:2].[O+]#[C-:5]
broken C1–Cl2, C3–C5, N4–H6, C5–H7; formed Cl2–H6, N4–H7
ΔE +0.32 eV

N[C@H](C=O)[C@@:2](Cl)(C#[CH:1])[CH2:3][CH3:4]>>NC(C=O)[C:2](Cl)=C=[CH2:1].[CH2:3]=[CH2:4]
broken C2–C3, C4–H5; formed C1–H5
ΔE +1.20 eV

C#C[C@@](Cl)(CC)[C@H:1](N)C=[O:2]>>C#CC(Cl)(CC)/[C:1](N)=C\[OH:2]
broken C1–H3; formed O2–H3
ΔE +0.42 eV

---

CC(C)/C=C/[N+](=[O:1])[O-:2].[PH3:3]>>CC(C)/C=C/N1[O:1][PH3:3][O:2]1
formed O1–P3, O2–P3
ΔE -0.03 eV

CC(C)/C=C/[N+](=[O:1])[O-:2].[PH3:3]>>CC(C)/C=C/N([O:1][PH2:3])[OH:2]
broken P3–H4; formed O1–P3, O2–H4
ΔE -0.36 eV

CC(C)/[CH:1]=C/[N+](=O)[O-:2].[PH3:3]>>CC(C)[CH:1](/C=[N+](/[O-])[OH:2])[PH2:3]
broken P3–H4; formed C1–P3, O2–H4
ΔE -0.45 eV

CC(C)/[CH:1]=[CH:2]/[N+](=O)[O-].[PH3:3]>>CC(C)[CH:1]([CH2:2][N+](=O)[O-])[PH2:3]
broken P3–H4; formed C1–P3, C2–H4
ΔE -1.05 eV

CC(C)/C=C/[N+:1](=O)[O-:2].[PH3:3]>>CC(C)/C=C/[N:1]=O.[O:2]=[PH3:3]
broken N1–O2; formed O2–P3
ΔE -0.91 eV

---

C[Si](C)(C)/[CH:1]=C/[N+](=O)[O-:2].[CH:3]#[N:4]>>C[Si](C)(C)[CH:1]1C=[N+]([O-])[O:2][CH:3]=[N:4]1
formed C1–N4, O2–C3
ΔE -0.25 eV

C[Si](C)(C)/C=C/[N+:1](=O)[O-:2].N#[CH:3]>>C[Si](C)(C)/C=C/[N+:1]([O-])([OH:2])[C:3]#N
broken C3–H4; formed N1–C3, O2–H4
ΔE +1.39 eV

C[Si](C)(C)/C=[CH:1]/[N+:2]([O-])=[O:3].[CH:4]#[N:5]>>C[Si](C)(C)/C=[CH:1]/[N:5]=[CH:4]\[O:3][N:2]=O
broken C1–N2; formed C1–N5, O3–C4
ΔE -0.44 eV